Computed activation energies (electronic energies, gas phase; relative to separate molecules; closed-shell steps only)

reaction, barrier (kcal/mol)
CC#CC(CC)/C(C)=N/C>>C=N[C@]1(C)/C(=C/C)[C@@H]1CC,55.9 ± 0.7
CC#CC(CC)/C(C)=N/C>>CC#C/C(CC)=C(\C)NC,60.6 ± 0.7
CC#CC(CC)/C(C)=N/C>>C=C=NC.CC=C=CCC,71.6 ± 0.7
C[C@H]1N[C@H]1SN>>C[CH-]/[NH+]=C\SN,43.4 ± 0.4
C[C@H]1N[C@H]1SN>>C/C(N)=C\SN,62.0 ± 2.0
C[C@H]1N[C@H]1SN>>C/C=C/[NH-].[NH2+]=S,64.5 ± 2.0
C[C@H]1N[C@H]1SN>>CCC(=N)SN,64.7 ± 2.1
C[C@H]1N[C@H]1SN>>C=CC(N)SN,68.3 ± 0.4
C#CCC(O)Cl.CN1NN1CS>>C=C(CC(O)Cl)SCN1NN1C,53.2 ± 0.8
C#CCC(O)Cl.CN1NN1CS>>CN1NN1CS/C=C/CC(O)Cl,56.9 ± 0.8